Easiest reactions found, calculated (electronic energies, gas phase; reactants and products apart; closed-shell steps only; machine-learned potential)

Reactant: O=C(Cl)C1(O)CCOO1
Product: Cl.O=C1CCOO1.[C-]#[O+]
Reaction energy: 3.6 ± 0.6 kcal/mol
Barrier: 30.9 ± 0.6 kcal/mol

Reactant: O=C(Cl)C1(O)CCOO1
Product: O=C(Cl)C(=O)CCOO
Reaction energy: 8.9 ± 0.6 kcal/mol
Barrier: 45.8 ± 0.6 kcal/mol

Reactant: O=C(Cl)C1(O)CCOO1
Product: O[C@]1(Cl)O[C@@]12CCOO2
Reaction energy: 26.0 ± 0.6 kcal/mol
Barrier: 52.9 ± 0.6 kcal/mol

* * *

Reactant: CC1(CN)NCOCO1
Product: C/C(CN)=N\COCO
Reaction energy: 4.7 ± 0.6 kcal/mol
Barrier: 39.8 ± 0.7 kcal/mol

Reactant: CC1(CN)NCOCO1
Product: C=O.C=O.CC(=N)CN
Reaction energy: 38.4 ± 0.7 kcal/mol
Barrier: 43.0 ± 0.7 kcal/mol

Reactant: CC1(CN)NCOCO1
Product: C=N.C=O.CC(=O)CN
Reaction energy: 34.3 ± 0.7 kcal/mol
Barrier: 43.1 ± 0.6 kcal/mol

Reactant: CC1(CN)NCOCO1
Product: C=C(CN)OCOCN
Reaction energy: 17.7 ± 0.6 kcal/mol
Barrier: 78.0 ± 0.6 kcal/mol

* * *

Reactant: O/N=C1/CCO/C1=C\CS
Product: O=NC1=C(CCS)OCC1
Reaction energy: 8.5 ± 0.7 kcal/mol
Barrier: 35.1 ± 0.7 kcal/mol

Reactant: O/N=C1/CCO/C1=C\CS
Product: O/N=C1/CCOC12CCS2
Reaction energy: -0.6 ± 0.7 kcal/mol
Barrier: 45.7 ± 2.1 kcal/mol

Reactant: O/N=C1/CCO/C1=C\CS
Product: C=CC1(S)OCC/C1=N/O
Reaction energy: 5.8 ± 0.7 kcal/mol
Barrier: 55.0 ± 2.1 kcal/mol

Reactant: O/N=C1/CCO/C1=C\CS
Product: O/N=C1/CCO[C@H]1[C@@H]1CS1
Reaction energy: 3.6 ± 0.7 kcal/mol
Barrier: 65.0 ± 0.7 kcal/mol

Reactant: O/N=C1/CCO/C1=C\CS
Product: SC[C@H]1ON=C2CCO[C@H]21
Reaction energy: 2.0 ± 0.7 kcal/mol
Barrier: 65.4 ± 0.7 kcal/mol

Reactant: O/N=C1/CCO/C1=C\CS
Product: C=C/C(=N/O)C(=O)CCS
Reaction energy: 0.1 ± 0.7 kcal/mol
Barrier: 73.1 ± 2.1 kcal/mol

* * *

Reactant: CCC(O)(O)N(C)C#N
Product: CCC(=O)O.CN=C=N
Reaction energy: 1.1 ± 0.6 kcal/mol
Barrier: 29.7 ± 0.6 kcal/mol

Reactant: CCC(O)(O)N(C)C#N
Product: CCC(=O)N(C)C#N.O
Reaction energy: -3.6 ± 0.6 kcal/mol
Barrier: 41.1 ± 0.6 kcal/mol

Reactant: CCC(O)(O)N(C)C#N
Product: CC=C(O)O.CN=C=N
Reaction energy: 27.7 ± 0.6 kcal/mol
Barrier: 51.5 ± 0.7 kcal/mol

* * *

Reactant: ONC1O[SiH2]1.SC1=NSS1
Product: ON[C@H]1O[Si@H]1/N=C(/S)SS
Reaction energy: -52.2 ± 0.7 kcal/mol
Barrier: 26.2 ± 0.7 kcal/mol

* * *

Reactant: C[C@]1(N)CO[C@@]1(S)ON
Product: CC(N)(CO)C(=S)ON
Reaction energy: -17.6 ± 0.6 kcal/mol
Barrier: 35.4 ± 0.6 kcal/mol

Reactant: C[C@]1(N)CO[C@@]1(S)ON
Product: COC(S)(ON)C(C)=N
Reaction energy: -2.0 ± 0.6 kcal/mol
Barrier: 90.3 ± 0.6 kcal/mol

* * *

Reactant: COC1=NN[C@H](C)[C@H]1S
Product: CO[C@]12NN[C@H](C)[C@H]1S2
Reaction energy: 12.2 ± 0.6 kcal/mol
Barrier: 56.5 ± 0.6 kcal/mol

Reactant: COC1=NN[C@H](C)[C@H]1S
Product: CCN/N=C(\C=S)OC
Reaction energy: 22.6 ± 0.6 kcal/mol
Barrier: 82.3 ± 0.6 kcal/mol

Reactant: COC1=NN[C@H](C)[C@H]1S
Product: CO.[C-]#[N+]NC(C)C=S
Reaction energy: 56.7 ± 0.7 kcal/mol
Barrier: 95.7 ± 0.6 kcal/mol

* * *

Reactant: C[C@H]1C[C@H](SN)O[C@@H]1C
Product: C=C[C@@H](C)C[C@@H](O)SN
Reaction energy: 14.3 ± 0.6 kcal/mol
Barrier: 67.6 ± 0.6 kcal/mol

Reactant: C[C@H]1C[C@H](SN)O[C@@H]1C
Product: C[C@@H](O)[C@@H](C)/C=C\SN
Reaction energy: 11.3 ± 0.6 kcal/mol
Barrier: 85.6 ± 0.6 kcal/mol

Reactant: C[C@H]1C[C@H](SN)O[C@@H]1C
Product: C[C@@H](CN)[C@@H](C)OC=S
Reaction energy: 3.2 ± 0.6 kcal/mol
Barrier: 94.1 ± 0.6 kcal/mol